Easiest reactions found, calculated (electronic energies, gas phase; products apart; closed-shell steps only; machine-learned potential, ±0.02 eV)

{"reactant": "CCc1ccncn1", "reactions_ev": [{"product": "C/C=C1/C=CN=CN1", "reaction_energy": 0.75, "barrier": 3.29, "type": "[1,3] hydrogen shift"}, {"product": "C1=CC2(CC2)N=CN1", "reaction_energy": 1.49, "barrier": 3.76}, {"product": "CCC1=C=CN=CN1", "reaction_energy": 2.52, "barrier": 5.35}]}

{"reactant": "Fc1ccncn1", "reactions_ev": [{"product": "C1=C=NC=NC=1.F", "reaction_energy": 3.64, "barrier": 4.31, "type": "loss of hydrogen fluoride"}, {"product": "F/C=C1/C=NC=N1", "reaction_energy": 1.32, "barrier": 4.68}, {"product": "FC1N=C=CC=N1", "reaction_energy": 2.99, "barrier": 5.12, "type": "[1,5] shift of a group"}, {"product": "FC1=C=CNC=N1", "reaction_energy": 2.33, "barrier": 5.14}, {"product": "FC1=C=CN=CN1", "reaction_energy": 2.52, "barrier": 5.48}]}